Computed reactant, transition state and product (electronic energies, gas phase; machine-learned potential, ±2 kJ/mol)

NC1=C=C(O)NCC1(S)CS → NC1=C[C@]2(O)NC[C@@]1(S)CS2

Start (Å)
N -1.43 1.82 -0.54
C -0.90 0.66 -0.06
C -1.69 -0.45 0.13
C -0.97 -1.57 0.53
O -1.54 -2.78 0.47
N 0.27 -1.62 1.00
C 1.06 -0.41 1.07
C 0.62 0.63 0.04
S 1.34 2.24 0.57
C 1.25 0.44 -1.36
S 0.89 -1.11 -2.21
H -0.92 2.68 -0.44
H -2.44 1.85 -0.58
H -2.43 -2.58 0.14
H 0.69 -2.51 1.21
H 2.11 -0.65 0.92
H 0.95 0.03 2.07
H 0.68 2.31 1.74
H 0.94 1.27 -2.00
H 2.34 0.46 -1.27
H -0.45 -1.01 -2.13

Saddle point (Å), 63 kJ/mol above the start
N -1.49 1.77 -0.50
C -0.88 0.66 -0.07
C -1.48 -0.59 -0.21
C -0.78 -1.64 0.40
O -1.17 -2.89 0.22
N 0.31 -1.53 1.15
C 1.02 -0.26 1.22
C 0.59 0.68 0.10
S 1.34 2.32 0.44
C 1.19 0.30 -1.34
S 0.31 -0.87 -2.40
H -0.98 2.63 -0.59
H -2.43 1.69 -0.85
H -1.98 -2.83 -0.31
H 0.70 -2.36 1.56
H 2.09 -0.45 1.14
H 0.82 0.21 2.19
H 0.83 2.47 1.67
H 1.28 1.24 -1.87
H 2.19 -0.09 -1.14
H -1.14 -0.79 -1.49

Product (Å), -126 kJ/mol from the start
N -1.53 1.96 -0.05
C -0.86 0.75 -0.12
C -1.40 -0.46 -0.34
C -0.46 -1.62 -0.27
O -1.05 -2.87 -0.42
N 0.25 -1.62 0.97
C 0.89 -0.32 1.25
C 0.63 0.69 0.12
S 1.40 2.28 0.53
C 1.33 0.24 -1.19
S 0.79 -1.43 -1.69
H -0.97 2.75 -0.31
H -2.44 1.96 -0.47
H -1.44 -2.91 -1.30
H 0.94 -2.35 0.93
H 1.97 -0.45 1.36
H 0.49 0.09 2.18
H 0.74 2.47 1.68
H 1.11 0.95 -1.98
H 2.40 0.22 -1.02
H -2.44 -0.64 -0.55

Bond lengths, start to saddle to product (Å; atoms in order): S11-H21 1.34, 1.71, 3.52; C3-H21 2.64, 1.34, 1.08; C4-S11 3.35, 3.10, 1.90


C=C=C(C)COC → C=CC(=C)C.C=O (loss of formaldehyde)

Start (Å)
C 1.41 1.68 1.68
C 1.07 0.74 0.84
C 0.72 -0.18 -0.03
C 0.98 -1.65 0.20
C 0.02 0.19 -1.31
O -1.23 -0.45 -1.45
C -2.18 0.02 -0.52
H 0.74 1.98 2.48
H 2.37 2.17 1.62
H 0.05 -2.21 0.13
H 1.43 -1.83 1.17
H 1.65 -2.03 -0.57
H -0.09 1.28 -1.36
H 0.62 -0.14 -2.16
H -3.12 -0.48 -0.75
H -1.89 -0.21 0.50
H -2.31 1.10 -0.61

Saddle point (Å), 200 kJ/mol above the start
C 0.53 1.30 1.85
C 0.29 0.55 0.79
C 0.84 -0.21 -0.24
C 1.23 -1.64 0.01
C 0.41 0.20 -1.51
O -1.36 -0.19 -1.46
C -1.97 0.34 -0.44
H -0.27 1.68 2.47
H 1.55 1.55 2.13
H 0.35 -2.26 0.19
H 1.89 -1.72 0.87
H 1.75 -2.04 -0.86
H 0.29 1.26 -1.69
H 0.67 -0.39 -2.37
H -2.61 -0.33 0.14
H -1.01 0.50 0.51
H -2.32 1.38 -0.54

Product (Å), -18 kJ/mol from the start
C 0.39 1.62 1.78
C 0.10 0.40 1.32
C 0.71 -0.21 0.12
C 0.85 -1.71 0.15
C 1.08 0.51 -0.94
O -2.36 -0.81 -2.38
C -2.10 0.01 -1.54
H -0.10 2.01 2.66
H 1.14 2.24 1.31
H -0.13 -2.18 0.28
H 1.46 -2.02 1.00
H 1.29 -2.08 -0.76
H 0.94 1.58 -0.97
H 1.54 0.04 -1.80
H -2.15 -0.23 -0.46
H -0.61 -0.21 1.85
H -1.80 1.03 -1.79

Changing bonds at start, saddle and product (Å; atoms numbered as listed): C5-O6 1.41, 1.81, 3.96; C7-H16 1.09, 1.36, 3.71; C2-H16 3.12, 1.33, 1.09